Calculated reactions (gas phase, no zero-point energy; relative to separate molecules)

# C[SiH](S)N=O.O/C(S)=C(/F)Cl
  C[Si@@H](S)NO[C@@](F)(Cl)C(O)=S   barrier 2.0 ± 2.1 kcal/mol
  C[Si@@H](S)ON[C@@](F)(Cl)C(O)=S   barrier 7.2 ± 2.1 kcal/mol
  C[Si@@H](S)N(O)[C@@](F)(Cl)C(O)=S   barrier 8.9 ± 2.1 kcal/mol
  C[Si@@H](S)N(O)[C@@](F)(Cl)C(=O)S   barrier 11.2 ± 2.1 kcal/mol

# O=C=C1N=N1
  [C-]#[N+]N=C=O   barrier 35.5 ± 0.4 kcal/mol

# C=C(C)/C(CF)=C(\C)F
  CC1=C(CF)C(C)(F)C1   barrier 38.7 ± 0.6 kcal/mol
  C=C(F)C(CF)=C(C)C   barrier 40.1 ± 0.6 kcal/mol
  C=C=C(CF)C(=C)C.F   barrier 71.9 ± 0.6 kcal/mol
  C=C(C)[C@@]1(CF)C[C@@H]1F   barrier 78.0 ± 0.6 kcal/mol
  C.C=C=C(CF)C(=C)F   barrier 92.5 ± 0.7 kcal/mol